Computed reactant, transition state and product (electronic energies, gas phase; from a machine-learned potential, ±0.6 kcal/mol)

CC(=S)/C(N)=N/CF → C=NC(=N)C(C)=S.F (loss of hydrogen fluoride)

Start (Å)
C -1.496 1.496 0.959
C -1.142 0.929 -0.379
S -1.918 1.354 -1.744
C -0.013 -0.060 -0.401
N 0.242 -0.669 -1.585
N 0.581 -0.267 0.723
C 1.592 -1.265 0.782
F 2.544 -1.161 -0.247
H -2.349 2.159 0.869
H -0.641 2.033 1.366
H -1.709 0.689 1.658
H -0.235 -0.294 -2.390
H 1.143 -1.090 -1.716
H 2.148 -1.171 1.709
H 1.152 -2.263 0.694

Saddle point (Å), 26 kcal/mol above the start
C -1.384 1.701 0.927
C -1.192 0.921 -0.331
S -2.169 1.012 -1.622
C -0.011 0.002 -0.352
N 0.555 -0.379 -1.459
N 0.534 -0.365 0.822
C 1.107 -1.531 0.857
F 2.488 -1.522 -0.625
H -2.320 2.248 0.894
H -0.552 2.398 1.044
H -1.349 1.037 1.789
H 0.155 -0.034 -2.320
H 1.540 -0.953 -1.277
H 1.795 -1.750 1.660
H 0.705 -2.365 0.290

Product (Å), 10 kcal/mol from the start
C -1.497 1.588 0.999
C -1.214 0.925 -0.310
S -2.190 1.036 -1.599
C 0.048 0.108 -0.391
N 0.573 -0.294 -1.481
N 0.687 -0.115 0.836
C 1.049 -1.304 1.101
F 2.696 -1.857 -1.492
H -2.405 2.176 0.938
H -0.654 2.217 1.286
H -1.591 0.833 1.783
H 0.000 0.001 -2.272
H 1.960 -1.262 -1.557
H 1.601 -1.487 2.015
H 0.836 -2.145 0.443

Bond lengths, start to saddle to product (Å; atoms in order): N5–H13 1.00, 1.15, 1.69; C7–F8 1.41, 2.02, 3.12; F8–H13 2.03, 1.28, 0.95


CC#CN(C)C(CCl)[SiH2]O → C/C=C1/O[SiH2]C(CCl)N1C

Start (Å)
C -1.006 -0.280 3.246
C -0.264 0.016 2.023
C 0.395 0.180 1.023
N 1.130 0.348 -0.102
C 1.509 1.735 -0.365
C 0.660 -0.385 -1.299
C 0.648 -1.886 -1.055
Cl -0.877 -2.503 -0.335
Si -0.971 0.308 -2.012
O -1.923 0.850 -0.803
H -1.647 -1.148 3.084
H -1.641 0.555 3.537
H -0.335 -0.507 4.072
H 1.977 2.142 0.526
H 2.228 1.752 -1.184
H 0.651 2.360 -0.630
H 1.440 -0.223 -2.051
H 1.448 -2.170 -0.377
H 0.754 -2.416 -1.995
H -0.658 1.461 -2.881
H -1.606 -0.730 -2.846
H -1.703 0.534 0.080

Saddle point (Å), 31 kcal/mol above the start
C -1.307 -0.397 2.880
C -0.878 0.317 1.651
C 0.207 0.395 0.979
N 0.953 0.478 -0.044
C 1.866 1.610 -0.219
C 0.595 -0.294 -1.274
C 0.771 -1.785 -1.100
Cl -0.448 -2.564 -0.042
Si -1.175 0.364 -1.856
O -1.904 1.057 -0.652
H -1.890 -1.270 2.581
H -1.949 0.237 3.485
H -0.464 -0.732 3.477
H 1.951 2.145 0.721
H 2.840 1.243 -0.534
H 1.455 2.267 -0.984
H 1.343 0.000 -2.014
H 1.739 -2.043 -0.674
H 0.667 -2.257 -2.072
H -0.821 1.263 -2.993
H -1.769 -0.857 -2.469
H -1.573 0.816 0.812

Product (Å), -24 kcal/mol from the start
C -0.507 0.384 2.778
C -1.316 0.654 1.551
C -0.869 0.470 0.308
N 0.458 0.094 -0.029
C 1.447 1.141 0.219
C 0.560 -0.505 -1.371
C 0.723 -2.011 -1.292
Cl -0.744 -2.795 -0.633
Si -1.015 0.144 -2.194
O -1.703 0.641 -0.778
H -1.114 -0.122 3.528
H -0.132 1.302 3.238
H 0.345 -0.253 2.545
H 1.341 1.503 1.238
H 2.447 0.724 0.103
H 1.338 1.992 -0.464
H 1.455 -0.112 -1.862
H 1.535 -2.276 -0.621
H 0.897 -2.443 -2.275
H -0.757 1.294 -3.084
H -1.847 -0.842 -2.898
H -2.332 1.009 1.653

Bond lengths, start to saddle to product (Å; atoms in order): O10–H22 0.96, 1.52, 2.54; C2–H22 2.47, 1.20, 1.08; C3–O10 3.03, 2.75, 1.38